Calculated relative energies of isomers, kJ/mol (gas phase, no zero-point energy; best shapes found)

isomer,energy
CC1=C(C)[SiH](S)C(O)=CO1,0
CC1=C(C)[SiH](S)C(=O)CO1,13 ± 3
CO/C(C)=C(/C)[Si](S)=C=O,112 ± 3

isomer,energy
C/C=N/SN=O,0
O=NSN1CC1,94 ± 2
O=NCCN=S,115 ± 9
O=NC1CN1S,123 ± 2
C=[N+]([CH2-])SN=O,204 ± 2

isomer,energy
C1=N[SiH2]CC1,0
N#CCC[SiH3],55 ± 1
N=C=CC[SiH3],165 ± 1
[SiH3]N=C1CC1,174 ± 1
N=C1CC1[SiH3],207 ± 2
[SiH3]CC1C=N1,237 ± 1

isomer,energy
CC(=N)/N=C(Br)/C=C/N,0
CC1(/C(Br)=C/C=N)NN1,179 ± 3
C[C@@]12NN1[C@]2(Br)/C=C/N,270 ± 3
C[C]N/N=C(Br)\C=C\N,272 ± 3